Computed reactions, easiest found (gas phase, electronic energies; relative to separate molecules; products apart, ions in contact; closed-shell steps only)

reaction, barrier, reaction energy (kcal/mol)
NCN(C#CCl)C1=CC1 -> C=N.ClC=C=NC1=CC1 | 39 ± 1 | 11 ± 1
NCN(C#CCl)C1=CC1 -> C=N.ClC#CN=C1CC1 | 41 ± 1 | 5 ± 1
NCN(C#CCl)C1=CC1 -> C=N.ClC#CNC1=CC1 | 53 ± 1 | 22 ± 1
NCN(C#CCl)C1=CC1 -> NC[N+](/[C-]=C/Cl)=C1C=C1 | 54 ± 1 | 17 ± 1
COCCSSCc1ccc(N)cc1 -> COCC=S.Nc1ccc(CS)cc1 | 72 ± 1 | 31 ± 1
COCCSSCc1ccc(N)cc1 -> COCCSSCC1=CCC(=N)C=C1 | 81 ± 1 | 27 ± 1
COCCSSCc1ccc(N)cc1 -> C.Nc1ccc(CSSCC=O)cc1 | 89 ± 2 | -1 ± 1
C/C=C(/N)F.S=C=CC(=S)Br -> CC(C(=N)F)/C(S)=C/C(=S)Br | 3 ± 1 | -35 ± 1
C/C=C(/N)F.S=C=CC(=S)Br -> CC(S/C=C\C(=S)Br)C(=N)F | 20 ± 1 | -33 ± 1
C/C=C(/N)F.S=C=CC(=S)Br -> CCC(=[NH2+])F.S=C=C=C([S-])Br | 20 ± 1 | 1 ± 1
C/C=C(/N)F.S=C=CC(=S)Br -> C[C@H](C(=N)F)[C@H](C=S)C(=S)Br | 42 ± 1 | -26 ± 1
C=CC(C)(O)/C=C(\N)CS -> C[C@H]1[C@@H](C(=N)CS)[C@]1(C)O | 38 ± 1 | 5 ± 1
C=CC(C)(O)/C=C(\N)CS -> C=C/C(C)=C/C(=N)CS.O | 41 ± 1 | 9 ± 1
C=CC(C)(O)/C=C(\N)CS -> C=C=C(C)/C=C(\N)CS.O | 68 ± 1 | 23 ± 1
C=CC(C)(O)/C=C(\N)CS -> C=CC(=C)/C=C(\N)CS.O | 69 ± 1 | 11 ± 1
C=CC(C)(O)/C=C(\N)CS -> C=C.CC(=O)/C=C(\N)CS | 80 ± 1 | 5 ± 1
C=CC(C)(O)/C=C(\N)CS -> C/C(O)=C/C(N)=C/S.C=C | 87 ± 1 | 19 ± 1
C=CC(C)(O)/C=C(\N)CS -> C=CC(C)(O)/C=C\N.C=S | 119 ± 1 | 31 ± 1
COC(C)(C)C(C)=C(C)C -> C=C(C)C(C)=C(C)C.CO | 64 ± 1 | 14 ± 1
CSSC[N+](=O)[O-] -> CS(=O)SCN=O | 52 ± 1 | 9 ± 1
CSSC[N+](=O)[O-] -> C=[S+]SCN([O-])O | 60 ± 2 | 56 ± 2
CSSC[N+](=O)[O-] -> CSSCON=O | 62 ± 1 | 1 ± 1
CSSC[N+](=O)[O-] -> CS.O=[N+]([O-])C=S | 62 ± 1 | 34 ± 1
CSSC[N+](=O)[O-] -> CSS/C=[N+](\[O-])O | 62 ± 1 | 13 ± 1
CSSC[N+](=O)[O-] -> CSS/C=[N+](/[O-])O | 62 ± 1 | 14 ± 1
CSSC[N+](=O)[O-] -> C=S.O=[N+]([O-])CS | 75 ± 1 | 33 ± 1
O=C=C(Br)C1C[SiH2]1 -> O=C1[SiH2]CC=C1Br | 27 ± 1 | -36 ± 1
O=C=C(Br)C1C[SiH2]1 -> O=C1C[SiH2]C=C1Br | 38 ± 2 | -46 ± 1
O=C=C(Br)C1C[SiH2]1 -> O=C[C@]1(Br)[C@H]2C[Si@H]21 | 42 ± 1 | -7 ± 1
CC#CCSSC -> C=C=C(C)S(C)=S | 24 ± 1 | 15 ± 1
CC#CCSSC -> CC#CC=S.CS | 66 ± 1 | 27 ± 1
CC#CCSSC -> C=S.CC#CCS | 72 ± 1 | 33 ± 1
CC#CCSSC -> C=C=C=CSSC.[H][H] | 88 ± 1 | 45 ± 1
CC#CC(=N)N.NC(=O)[SiH2]O -> CC=C=C(N)N[SiH](O)C(N)=O | 28 ± 1 | -37 ± 1
CC#CC(=N)N.NC(=O)[SiH2]O -> C=C=C(C(=N)N)C(N)(O)[SiH2]O | 30 ± 1 | -2 ± 1
CC#CC(=N)N.NC(=O)[SiH2]O -> CC(=C=C(N)N)NC(=O)[SiH2]O | 32 ± 1 | -9 ± 1
C[C@H](N)[C@H]1C(=N)[C@H]1S -> CC(N)/C=C(\N)C=S | 29 ± 2 | -27 ± 1
C[C@H](N)[C@H]1C(=N)[C@H]1S -> C[C@H](N)[C@@H](C#N)CS | 71 ± 1 | -38 ± 1
CC(=O)CSSCBr -> CC(=O)CSCSBr | 43 ± 1 | 4 ± 1
CC(=O)CSSCBr -> CC(=O)C=S.SCBr | 59 ± 1 | 30 ± 1
CC(=O)CSSCBr -> C/C(O)=C\SSCBr | 68 ± 1 | 7 ± 1
CC(=O)CSSCBr -> C=C(O)CSSCBr | 71 ± 1 | 10 ± 1
CC(=O)CSSCBr -> C[C@]1(O)CSS[C@@H]1Br | 72 ± 1 | -6 ± 1
CC(C)(F)CF.CC1(C)OC1=S -> CC(F)(CF)CC(=S)C(C)(C)O | 59 ± 1 | -26 ± 1